Isomers, calculated energies in kcal/mol (electronic energies, gas phase; best shapes found; from a machine-learned potential, ±0.5 kcal/mol)

isomer,energy
C[C@H]1C[C@]2(C=C[SiH2]1)PC2=O,0
CC1CC(C(=O)P)=C=C[SiH2]1,16
CC1CC(C(O)=P)=C=C[SiH2]1,22

isomer,energy
C=C(N)/C(=C\C=O)C(C)C,0
CC(C)C1=C(N)CC1C=O,5
CC(C)C(=C=N)C(C)C=O,8
CC(C)[C@]12OC[C@H]1C=C2N,26
CC(C)[C@]12C(N)=C[C@H]1[C@H]2O,34

isomer,energy
CC1CCCC1=N,0
C/N=C1/CCC1C,27
CNC1=CCC1C,32
CCCCC1=NC1,39
C[C@H]1CC[C@]12CN2,40

isomer,energy
CC(=S)N(C)O,0
C=C(S)N(C)O,21
CN1OC1(C)S,24
C=C([S-])[NH+](C)O,30

isomer,energy
C=C1OCC1Br,0
C#CC(Br)CO,7
OCC=C=CBr,8
C1OCC2[Br+][C-]12,49

isomer,energy
C=Nc1ccsn1,0
C1=CC2=NCN2S1,40
C=Nc1c[c-][sH+]n1,75